[R]C1CS1 with cyanomethanide: calculated barriers against R (gas phase, electronic energies; relative to the pair in contact; lowest routes found; ±0.6 kcal/mol)

R = fluoromethyl: FCC1CS1.[CH2-]C#N → N#CCCC([S-])CF

barrier, kcal/mol
CC(=O)OC1CS1.[CH2-]C#N → CC(=O)OC([S-])CCC#N: 4
C=CCC1CS1.[CH2-]C#N → C=CCC([S-])CCC#N: 6
CC(C)C1CS1.[CH2-]C#N → CC(C)C([S-])CCC#N: 6
CC(=O)C1CS1.[CH2-]C#N → CC(=O)C([S-])CCC#N: 6
C=C(C)C1CS1.[CH2-]C#N → C=C(C)C([S-])CCC#N: 6
C1CS1.[CH2-]C#N → N#CCCC[S-]: 6
CN(C)C1CS1.[CH2-]C#N → CN(C)C([S-])CCC#N: 6
CCC1CS1.[CH2-]C#N → CCC([S-])CCC#N: 6
FC(F)(F)C1CS1.[CH2-]C#N → N#CCCC([S-])C(F)(F)F: 6
C1O[C@H]1[C@H]1CS1.[CH2-]C#N → N#CCC[C@@H]([S-])[C@H]1CO1: 7
CP(C)C1CS1.[CH2-]C#N → CP(C)C([S-])CCC#N: 7
[CH2-]C#N.[SiH3]C1CS1 → N#CCCC([SiH3])[S-]: 8
FCC1CS1.[CH2-]C#N → N#CCCC([S-])CF: 9